Isomers, calculated energies in kcal/mol (electronic energies, gas phase; best shapes found; from a machine-learned potential)

CC(=O)/C=C/C(=O)CS(C)(=O)=O < CS(=O)(=O)CC(=O)/C=C/C1CO1 < CS(=O)(O)=CC(=O)/C=C/C1CO1 < C=S(C)(=O)OC(C=C=O)C1CO1
0.0, 27.7 ± 0.8, 62.0 ± 0.8, 87.0 ± 0.8

C=CCC1CC(=O)CO1 < O/C=C1/C=CCCCO1 < C=CC/C=C\C(=O)CO < OC[C@]12C[C@H]3C[C@H]3[C@H]1O2
0.0, 4.2 ± 0.4, 7.2 ± 0.4, 19.8 ± 0.4

N/C=C(/N)C(=O)Cl < N/C=C/NC(=O)Cl < N=CC(N)C(=O)Cl < N=C/C(N)=C(\O)Cl < N=C/C(N)=C(/O)Cl < NC1=CNC1(O)Cl
0.0, 1.6 ± 0.5, 11.8 ± 0.5, 15.3 ± 0.5, 24.5 ± 0.5, 38.5 ± 0.5

C[C@H]1CCC=CC[C@H]1O < CC1=COC(C)CCC1 < C=CCCCC(C)C=O
0.0, 4.3 ± 0.4, 10.1 ± 0.4

N#C[C@]1(O)C[C@@H]2CCON1O2 < N#CC(O)(CC1CC1)ON=O < N#CC(O)(CC1CC1)[N+](=O)[O-]
0.0, 7.0 ± 0.8, 9.2 ± 0.8

C=C1CCC(C#N)(S(C)(=O)=O)O1 < C#CCCC(O)(C#N)S(C)(=O)=O < CS(=O)(=O)C1(O)CC=C=CC1=N < C#CCCC(O)(C#N)S(=C)(=O)O
0.0, 26.0 ± 0.8, 41.9 ± 0.9, 73.3 ± 0.8